Isomers, calculated energies in kcal/mol (gas phase, no zero-point energy; best shapes found)

| isomer | energy |
|---|---|
| C/C=C(/C=O)NOCC | 0 |
| C/C=C(\C=O)NOCC | 1 ± 1 |
| CCO/N=C1/COC1C | 12 ± 1 |
| CCONC1=COC1C | 29 ± 1 |
| C/C=[O+]/[CH-]/C=N\OCC | 49 ± 2 |

| isomer | energy |
|---|---|
| NC(=O)C(=O)/C=C(/[O-])O | 0 |
| NC(=O)C(=O)CC(=O)[O-] | 7 ± 1 |
| NC(=O)C(=O)/C=C(\[O-])O | 14 ± 1 |
| N=C(O)C(=O)CC(=O)[O-] | 23 ± 1 |
| C=C([O-])OC(=O)C(N)=O | 30 ± 1 |
| NC1([O-])CC(=O)OC1=O | 31 ± 1 |

| isomer | energy |
|---|---|
| CC1CC(=S)C=CN1 | 0 |
| CC1CC(S)=C=CN1 | 49 ± 1 |
| CC1CC([S-])=C=C[NH2+]1 | 69 ± 1 |

| isomer | energy |
|---|---|
| F[C@]12CO[C@H](CCO1)C2 | 0 |
| C=C(F)OCCC(C)=O | 10 ± 1 |
| CC1=CCOC(F)CO1 | 12 ± 1 |
| C=C1CCOC(F)CO1 | 16 ± 1 |
| C=C(F)OC/C=C(/C)O | 19 ± 1 |
| C=C(O)CCOC(=C)F | 21 ± 1 |